Lowest calculated barriers found (gas phase, no zero-point energy; products apart; closed-shell steps only)

# C=C(CF)O/C(C)=N/CCC
  C=C=CF.CCCNC(C)=O   ΔE = 15.7 ± 0.8 kcal/mol, Ea = 52.6 ± 0.8 kcal/mol
  CCCNC1(C)C/C(=C/F)O1   ΔE = 8.5 ± 0.8 kcal/mol, Ea = 60.0 ± 0.8 kcal/mol
# NC12CN1N2
  C=NC(=N)N   ΔE = -60.1 ± 0.4 kcal/mol, Ea = 20.4 ± 0.3 kcal/mol
  C=C(N)N=N   ΔE = -34.5 ± 0.4 kcal/mol, Ea = 22.7 ± 0.4 kcal/mol
  NC1=NNC1   ΔE = -27.5 ± 0.3 kcal/mol, Ea = 38.5 ± 2.0 kcal/mol
  CC1(N)N=N1   ΔE = -29.8 ± 0.4 kcal/mol, Ea = 43.0 ± 0.4 kcal/mol
  N=C1CNN1   ΔE = -25.8 ± 0.3 kcal/mol, Ea = 57.2 ± 0.4 kcal/mol
# CC/C(=C/C(C)=C(/C)O)ON
  CCC1(C/C(C)=C(/C)O)NO1   ΔE = -2.0 ± 0.8 kcal/mol, Ea = 80.2 ± 0.8 kcal/mol
# CC1=C(Cl)OC(C)CC1
  C=C(C)C(=O)Cl.C=CC   ΔE = 20.8 ± 0.6 kcal/mol, Ea = 46.4 ± 0.6 kcal/mol
  C=CCC/C(C)=C(\O)Cl   ΔE = 17.4 ± 0.6 kcal/mol, Ea = 65.3 ± 0.6 kcal/mol
  C/C=C/C/C(C)=C(\O)Cl   ΔE = 15.1 ± 0.6 kcal/mol, Ea = 70.8 ± 0.7 kcal/mol
# C[C@H](C#N)[C@@](C)(O)[C@H](O)ON
  C[C@H](C#N)[C@@](C)(O)C=O.NO   ΔE = 14.5 ± 0.8 kcal/mol, Ea = 60.5 ± 0.8 kcal/mol
  C/C(C#N)=C(/C)C(O)ON.O   ΔE = 14.5 ± 0.8 kcal/mol, Ea = 67.6 ± 0.8 kcal/mol
  C=C(O)C(O)ON.CC=C=N   ΔE = 51.4 ± 0.8 kcal/mol, Ea = 70.4 ± 0.8 kcal/mol
  C=C([C@H](C)C#N)[C@H](O)ON.O   ΔE = 19.5 ± 0.8 kcal/mol, Ea = 74.1 ± 0.8 kcal/mol
  C[C@@H]1C(=N)O[C@@]1(C)[C@H](O)ON   ΔE = 11.4 ± 0.8 kcal/mol, Ea = 78.0 ± 0.8 kcal/mol
  CC(=O)C(O)ON.CCC#N   ΔE = 11.5 ± 0.8 kcal/mol, Ea = 92.5 ± 0.8 kcal/mol
# O=C1CCCN1C(O)S
  O=CS.OC1=NCCC1   ΔE = 22.0 ± 0.6 kcal/mol, Ea = 25.6 ± 0.6 kcal/mol
  O=CN1CCCC1=O.S   ΔE = 1.6 ± 0.6 kcal/mol, Ea = 34.9 ± 0.6 kcal/mol
  OC1=[N+](C(O)[S-])CCC1   ΔE = 22.2 ± 0.6 kcal/mol, Ea = 35.6 ± 0.6 kcal/mol
  O.O=C1CCCN1C=S   ΔE = 3.3 ± 0.6 kcal/mol, Ea = 39.1 ± 0.6 kcal/mol
# C=CC(C=C)(C=N)C(C)O
  C=C/C(C=N)=C/C.CC=O   ΔE = 9.3 ± 0.7 kcal/mol, Ea = 43.5 ± 0.7 kcal/mol
  C=CC(C=C)(C=C)C=N.O   ΔE = 18.0 ± 0.7 kcal/mol, Ea = 73.3 ± 0.7 kcal/mol
  C=C[C@]1([C@H](C)O)C=N[C@@H]1C   ΔE = 5.6 ± 0.7 kcal/mol, Ea = 82.4 ± 0.7 kcal/mol
  C=C.C=C/C(C=N)=C(\C)O   ΔE = 5.8 ± 0.7 kcal/mol, Ea = 84.5 ± 2.1 kcal/mol
  C.C=CC(C=C)(C=N)C=O   ΔE = 15.7 ± 0.7 kcal/mol, Ea = 91.5 ± 0.7 kcal/mol
# C=C=NC(C)(N)C(=O)O
  CC#N.CC(=N)C(=O)O   ΔE = -12.6 ± 0.6 kcal/mol, Ea = 21.9 ± 0.7 kcal/mol
  CC#N.CC(=[NH2+])C(=O)[O-]   ΔE = 1.4 ± 0.6 kcal/mol, Ea = 23.3 ± 0.7 kcal/mol
  C/C(N)=C(\O)OCC#N   ΔE = 10.6 ± 0.6 kcal/mol, Ea = 34.0 ± 0.6 kcal/mol
  C=C=NC1(C)NC1(O)O   ΔE = 33.7 ± 0.6 kcal/mol, Ea = 64.4 ± 0.6 kcal/mol